Computed reactions, easiest found (gas phase, no zero-point energy; products apart)

reactant: C/N=N/CCN
product: C=N.C=NNC
barrier: 45 ± 1 kcal/mol
reaction energy: +25 ± 1 kcal/mol

reactant: C/N=N/CCN
product: CNN1CC1N
barrier: 56 ± 1 kcal/mol
reaction energy: +18 ± 1 kcal/mol

reactant: C/N=N/CCN
product: C=NNCCN
barrier: 57 ± 1 kcal/mol
reaction energy: +2 ± 1 kcal/mol

reactant: C/N=N/CCN
product: C=C/N=N/C.N
barrier: 61 ± 1 kcal/mol
reaction energy: +13 ± 1 kcal/mol

reactant: C/N=N/CCN
product: CN/N=C/CN
barrier: 67 ± 1 kcal/mol
reaction energy: 0 ± 1 kcal/mol

reactant: C/N=N/CCN
product: CN/N=C\CN
barrier: 70 ± 1 kcal/mol
reaction energy: 0 ± 1 kcal/mol

reactant: C/N=N/CCN
product: C=NN(C)CN
barrier: 73 ± 2 kcal/mol
reaction energy: +3 ± 1 kcal/mol

reactant: C/N=N/CCN
product: C=N/N=C/CN.[H][H]
barrier: 86 ± 1 kcal/mol
reaction energy: +29 ± 1 kcal/mol

reactant: C/N=N/CNC(C)=O
product: C/N=N/C/N=C(\C)O
barrier: 46 ± 1 kcal/mol
reaction energy: +13 ± 1 kcal/mol

reactant: C/N=N/CNC(C)=O
product: C/N=[NH+]/C/N=C(/C)[O-]
barrier: 54 ± 1 kcal/mol
reaction energy: +41 ± 1 kcal/mol

reactant: C/N=N/CNC(C)=O
product: CN/N=C/NC(C)=O
barrier: 61 ± 1 kcal/mol
reaction energy: -4 ± 1 kcal/mol

reactant: C/N=N/CNC(C)=O
product: C=NNCNC(C)=O
barrier: 68 ± 1 kcal/mol
reaction energy: 0 ± 1 kcal/mol

reactant: C/N=N/CNC(C)=O
product: C=C(O)NC/N=N/C
barrier: 68 ± 1 kcal/mol
reaction energy: +23 ± 1 kcal/mol

reactant: C/N=N/CNC(C)=O
product: C/N=N/COC(C)=N
barrier: 71 ± 1 kcal/mol
reaction energy: +16 ± 1 kcal/mol

reactant: C=CC/N=N\C
product: C=CCC.N#N
barrier: 36 ± 2 kcal/mol
reaction energy: -65 ± 1 kcal/mol

reactant: C=CC/N=N\C
product: C=NN1CC1C
barrier: 43 ± 1 kcal/mol
reaction energy: 0 ± 1 kcal/mol

reactant: C=CC/N=N\C
product: C=C.C=NN=C
barrier: 57 ± 2 kcal/mol
reaction energy: +12 ± 1 kcal/mol

reactant: C=CC/N=N\C
product: C=C/C=N\N=C.[H][H]
barrier: 65 ± 1 kcal/mol
reaction energy: +17 ± 1 kcal/mol